Partners for COC/C=C/CCl: lowest computed barriers found (electronic energies, gas phase; relative to the pair in contact; products in contact; ±0.6 kcal/mol)

barrier and reaction energy in kcal/mol
acetylium → COCC(/C=C/Cl)C(C)=[OH+]   12.8   -24.2
cyanide → COC/C=C/CC#N.[Cl-]   12.9   -35.6
fluoride → C=C/C=C\OC.F.[Cl-]   8.5   -16.7
borohydride → B.C/C=C/COC.[Cl-]   16.2   -13.5
azide ion → C=CC(COC)N=[N+]=[N-].[Cl-]   15.9   -6.2